Ring closure (ring of 6): 6 computed examples (gas phase, electronic energies)

barrier, reaction energy in kcal/mol
C=CC(=S)NC(C)=C=N | CC1=[NH+]C([S-])=CCC1=N | 28.7 ± 2.1 | -8.7 ± 0.7
CC=C=CC(CC)CN | CC[C@@H]1C=[C-][C@@H](C)[NH2+]C1 | 52.7 ± 0.6 | 51.7 ± 0.6
C=C=C(C)/N=N\C(C)=C(\C)O | C=C1C(C)=NN=C(C)C1(C)O | 18.1 ± 0.8 | -42.6 ± 0.8
COC(C=N)C(=S)C#CN | COC1C=[NH+]C(N)=C=C1[S-] | 28.4 ± 0.7 | 19.5 ± 0.7
N#C/C(O)=N\C#CCl | OC1=C=NC(Cl)=C=N1 | 30.2 ± 0.6 | 17.1 ± 0.6
O=C=C(F)C#CC1=CCO1 | O=C1C(F)=C=C=C2OCC12 | 45.2 ± 0.7 | 16.4 ± 0.8